Isomers by computed energy, kcal/mol (electronic energies, gas phase; best shapes found)

NCCC1=CN=NSC1  0.0
C1CC2(CN=NSC2)N1  8.6 ± 0.6
N#[N+]CC1(C[S-])CCN1  40.2 ± 2.1

CO[C@@H]1CCCC[C@H]1Cl  0.0
C[C@@H]1CCC[C@H]1OCCl  2.2 ± 0.6
CO[C@@H]1CCC[C@H]1CCl  5.6 ± 0.6